Calculated relative energies of isomers, kcal/mol (gas phase, electronic energies; best shapes found; ±0.6 kcal/mol)

| isomer | energy |
|---|---|
| COC1=NC=CC1 | 0 |
| CO[C@@]12C[C@@H]1C=N2 | 58 |
| COC12C=CN1C2 | 65 |

---

| isomer | energy |
|---|---|
| CCC(=N)COCCl | 0 |
| CC/C(C)=N\OCCl | 19 |
| C=C(CC)NOCCl | 34 |

---

| isomer | energy |
|---|---|
| CO[C@@]1(F)C[C@@H](Br)C=N1 | 0 |
| C=CC(Br)/N=C(\F)OC | 16 |
| [C-]#[N+]C(F)(CCBr)OC | 22 |

---

| isomer | energy |
|---|---|
| NCC1=C(O)C#CC1 | 0 |
| NCC1(O)C#CC=C1 | 9 |
| NCC1=CC#CC1O | 10 |
| NCC1C=C=C=C1O | 19 |